Easiest reactions found, calculated (gas phase, electronic energies; reactants and products apart; from a machine-learned potential)

Start: S=CN1CN1
  N=C/N=C\S   energy change -38.5 ± 0.4 kcal/mol, activation energy 28.5 ± 2.0 kcal/mol
  C1=NCNS1   energy change -40.6 ± 0.3 kcal/mol, activation energy 31.1 ± 2.0 kcal/mol
  C1=NS1.C=N   energy change 15.2 ± 0.3 kcal/mol, activation energy 32.5 ± 0.4 kcal/mol
  C=[NH+]/N=C\[S-]   energy change -16.1 ± 0.3 kcal/mol, activation energy 32.9 ± 0.4 kcal/mol
  C1=NNCS1   energy change -31.7 ± 0.3 kcal/mol, activation energy 40.7 ± 0.4 kcal/mol
  C1NC2SN12   energy change 1.0 ± 0.4 kcal/mol, activation energy 51.9 ± 2.0 kcal/mol

Start: CC(C)=C=CN.CC1OC(=O)P1
  CC1OC(=O)[PH]12/C(=C/N)C2(C)C   energy change 10.8 ± 0.9 kcal/mol, activation energy 23.4 ± 0.8 kcal/mol
  C=C(C)/C(=C\N)[C@@]1(O)O[C@H](C)P1   energy change -14.6 ± 0.8 kcal/mol, activation energy 34.5 ± 0.8 kcal/mol
  CC(C)=C=CNPC(C)OC=O   energy change -20.9 ± 0.8 kcal/mol, activation energy 50.5 ± 0.8 kcal/mol

Start: CC(C)=C1CNC(O)C1=O
  CC(C)=C(CN)C(=O)C=O   energy change 12.2 ± 0.7 kcal/mol, activation energy 42.0 ± 0.7 kcal/mol
  CC(C)=C1CN=CC1=O.O   energy change 6.3 ± 0.7 kcal/mol, activation energy 52.4 ± 0.7 kcal/mol